Calculated reactions and barriers (electronic energies, gas phase; products apart; closed-shell steps only; from a machine-learned potential, ±0.7 kcal/mol)

CCC(C)(C)[C@@H:1](C)[C@H:2](C)[SH:3]>>CCC(C)(C)/[C:1](C)=[CH:2]/C.[SH2:3]
broken C1–H4, C2–S3; formed S3–H4
barrier 66.8 kcal/mol   ΔE = 15.7 kcal/mol